Isomers, calculated energies in eV (gas phase, no zero-point energy; best shapes found; machine-learned potential, ±0.03 eV)

isomer,energy
C=C(C=O)C(C=O)OSC,0.00
CSOC1=CO[C@H]2OC[C@@H]12,0.64
CSOC(C=O)C1=COC1,1.23
CSO/C(=C/O)C1=COC1,1.34